Easiest reactions found, calculated (gas phase, no zero-point energy; relative to the pair in contact; products in contact; machine-learned potential, ±0.7 kcal/mol)

CSC(=O)COC(C)=O.[F-]

| product | barrier (kcal/mol) | reaction energy (kcal/mol) | kind |
|---|---|---|---|
| CSC([O-])(F)COC(C)=O | 8.6 | -0.8 | addition |
| C=C([O-])OCC(=O)SC.F | 10.5 | 7.6 | hydrogen transfer between molecules |